Lowest calculated barriers found (gas phase, no zero-point energy; products in contact; from a machine-learned potential)

reaction, barrier, reaction energy (kcal/mol)
CC(C)([OH2+])CN >> CC1(C)C[NH2+]1.O  4.8 ± 0.4  -16.7 ± 0.4
CC(C)([OH2+])CN >> CC(C)(O)C=[NH2+].[H][H]  31.1 ± 0.4  5.8 ± 0.4
CC(C)([OH2+])CN >> CC(C)=[OH+].CN  56.7 ± 0.4  -1.7 ± 0.4
CCC(C)(C)[OH2+] >> C.CCC(C)=[OH+]  54.4 ± 0.2  3.2 ± 0.2
CC(C)(C)C(C)(C)[OH2+] >> C.C[C+](C)C(C)(C)O  38.0 ± 0.3  19.9 ± 0.3
CC(C)(C)C(C)(C)[OH2+] >> C.CC(=[OH+])C(C)(C)C  53.5 ± 0.3  0.2 ± 0.3
CC(C)C(C)(C)[OH2+] >> C.C[CH+]C(C)(C)O  40.8 ± 0.3  37.3 ± 0.3
CC(C)C(C)(C)[OH2+] >> C.CC(=[OH+])C(C)C  53.8 ± 0.3  1.5 ± 0.3
C=C(C)C(C)(C)[OH2+] >> C.C=C(C)C(C)=[OH+]  54.9 ± 0.3  -1.9 ± 0.3
CC(C)([OH2+])OC(F)(F)F >> CC(C)=[O+]C(F)(F)F.O  0.6 ± 0.6  -1.6 ± 0.6
CC(C)([OH2+])OC(F)(F)F >> CC(C)=[OH+].F.O=C(F)F  17.7 ± 0.6  -11.8 ± 0.6